Computed reactions, easiest found (electronic energies, gas phase; products apart)

# C=C(CCO)C(S)(CC)OC
- C=C(CCO)C(=S)CC.CO: barrier 36.2 ± 0.8 kcal/mol   energy change +10.4 ± 0.8 kcal/mol  (loss of methanol)
- C=C(C)C(S)(CC)OC.C=O: barrier 45.3 ± 0.8 kcal/mol   energy change +17.8 ± 0.8 kcal/mol  (loss of formaldehyde)
- C=O.CC/C(S)=C(/C)CCO: barrier 47.2 ± 0.8 kcal/mol   energy change +7.3 ± 0.8 kcal/mol  (loss of formaldehyde)
- C=C(CCO)C(=S)OC.CC: barrier 75.3 ± 0.8 kcal/mol   energy change +3.2 ± 0.8 kcal/mol  (loss of ethane)
# C/C=C(\O)SC(C)OC
- CO[C@H](C)[C@H](C)C(O)=S: barrier 49.4 ± 0.6 kcal/mol   energy change -13.3 ± 0.6 kcal/mol  ([1,3] shift of a group)
- CCC(=O)SC(C)OC: barrier 55.4 ± 0.6 kcal/mol   energy change -18.5 ± 0.6 kcal/mol  ([1,3] hydrogen shift)
- C/C=C(\O)S.C=COC: barrier 56.6 ± 0.6 kcal/mol   energy change +22.9 ± 0.6 kcal/mol
- C=CS/C(O)=C/C.CO: barrier 72.5 ± 0.6 kcal/mol   energy change +20.1 ± 0.6 kcal/mol  (loss of methanol)
- C/C=C(\O)SC.CC=O: barrier 80.5 ± 0.6 kcal/mol   energy change +4.8 ± 0.6 kcal/mol  (loss of acetaldehyde)
# CC1=CSC(N(C)C(=N)O)O1
- CC1=CSC(N(C)C(N)=O)O1: barrier 33.4 ± 0.8 kcal/mol   energy change -13.6 ± 0.8 kcal/mol  ([1,3] hydrogen shift)
- CNC1OC(C)=CS1.N=C=O: barrier 39.6 ± 0.8 kcal/mol   energy change +7.0 ± 0.8 kcal/mol  (loss of isocyanic acid)
- C[C@H]1O[C@H]2S[C@@H]1NC(=O)N2C: barrier 60.8 ± 0.8 kcal/mol   energy change -20.4 ± 0.8 kcal/mol
- CC1C=[S+][C-](N(C)C(=N)O)O1: barrier 77.5 ± 0.8 kcal/mol   energy change +46.1 ± 0.8 kcal/mol  (hydrogen shift)
# C=CCC1=C(F)C1S
- C=CC/C([C]F)=C/S: barrier 36.0 ± 0.6 kcal/mol   energy change +11.6 ± 0.6 kcal/mol  (ring opening)
- C=CC/C=C(/F)C=S: barrier 50.1 ± 0.6 kcal/mol   energy change -37.3 ± 0.6 kcal/mol
- C[C@H]1C[C@]12C(F)=C2S: barrier 50.4 ± 0.6 kcal/mol   energy change +13.8 ± 0.6 kcal/mol
- C=CCC(F)=C=CS: barrier 52.6 ± 2.1 kcal/mol   energy change -21.1 ± 0.6 kcal/mol
- C=C/C=C1C=C\1F.S: barrier 52.8 ± 0.6 kcal/mol   energy change +21.7 ± 0.6 kcal/mol  (loss of hydrogen sulfide)
- FC1=C2CCCSC12: barrier 60.0 ± 2.1 kcal/mol   energy change -16.3 ± 0.6 kcal/mol